Computed barriers and reaction energies (gas phase, electronic energies; products apart; closed-shell steps only; ±0.6 kcal/mol)

reactant: CS[C:1]1([CH3:2])CCC(=[O:3])[O:4]1
product: CS[C:1](CCC([OH:3])=[O:4])=[CH2:2]
bonds: broken C1-O4, C2-H5; formed O3-H5
reaction energy: 9.4 kcal/mol
barrier: 56.9 kcal/mol

reactant: C[S:1][C:2]1([CH3:3])CCC(=O)O1
product: C[SH:1].O=C1CC[C:2](=[CH2:3])O1
bonds: broken S1-C2, C3-H4; formed S1-H4
reaction energy: 25.6 kcal/mol
barrier: 65.8 kcal/mol

reactant: CSC1(C)C[CH2:1][C:2](=O)[O:3]1
product: CSC(C)(C[CH:1]=[C:2]=O)[OH:3]
bonds: broken C1-H4, C2-O3; formed O3-H4
reaction energy: 32.5 kcal/mol
barrier: 82.7 kcal/mol

reactant: CSC1(C)C[CH2:1]C(=[O:2])O1
product: CSC1(C)C[CH:1]=C([OH:2])O1
bonds: broken C1-H3; formed O2-H3
reaction energy: 25.5 kcal/mol
barrier: 82.8 kcal/mol

reactant: C[C:3]1([S:2][CH3:1])CCC(=O)[O:4]1
product: C[C:3]1([CH3:1])CCC(=O)[O:4][S:2]1
bonds: broken C1-S2, C3-O4; formed C1-C3, S2-O4
reaction energy: 14.9 kcal/mol
barrier: 85.5 kcal/mol

reactant: C[C:3]1([S:2][CH3:1])CCC(=[O:4])[O:5]1
product: C[C:3](CCC([O:4][CH3:1])=[O:5])=[S:2]
bonds: broken C1-S2, C3-O5; formed C1-O4
reaction energy: 16.5 kcal/mol
barrier: 100.1 kcal/mol

---

reactant: CC[C@:3]1([C@@H:2](C)C#[CH:1])[CH2:4][C:5]1=N
product: CC[C:3](=[CH2:4])[C:5](=N)[CH:1]=C=[CH:2]C
bonds: broken C2-C3, C4-C5; formed C1-C5
reaction energy: -25.2 kcal/mol
barrier: 57.7 kcal/mol

reactant: CC[C@@:3]1([C@@H:2](C)C#[CH:1])C(=N)[CH2:4]1
product: CC[C:3]1=[CH:4]C1=N.C[CH:2]=C=[CH2:1]
bonds: broken C2-C3, C4-H5; formed C1-H5
reaction energy: 31.3 kcal/mol
barrier: 58.2 kcal/mol

reactant: C#C[C@H](C)[C@@]1(CC)[CH2:1][C:2]1=[NH:3]
product: C#C[C@H](C)[C@@](CC)([CH3:1])[C:2]#[N:3]
bonds: broken C1-C2, N3-H4; formed C1-H4
reaction energy: -37.5 kcal/mol
barrier: 74.7 kcal/mol

---

reactant: CC(N)C(F)[BH2-][S+:2]1[C:1](=O)[C:3]1(O)F
product: C[C@@H](N)[C@H](F)[BH2-]/[S+:2]=[C:3](\O)F.[O+]#[C-:1]
bonds: broken C1-S2, C1-C3
reaction energy: -31.8 kcal/mol
barrier: 2.9 kcal/mol